Easiest reactions found, calculated (gas phase, no zero-point energy; products apart; ±2 kJ/mol)

# C/C=C(\F)C(C)(O)Br
* Br.C/C=C(\F)C(C)=O, barrier 118 kJ/mol, ΔE = 33 kJ/mol  (loss of hydrogen bromide)
* C/C(O)=C(/F)C(C)Br, barrier 127 kJ/mol, ΔE = -3 kJ/mol  ([1,3] shift of a group)
* C/C(O)=C(\F)C(C)Br, barrier 143 kJ/mol, ΔE = 8 kJ/mol  ([1,3] shift of a group)
* Br.C=C/C(F)=C(\C)O, barrier 154 kJ/mol, ΔE = 73 kJ/mol  (loss of hydrogen bromide)
* C/C=C(\F)C(O)CBr, barrier 254 kJ/mol, ΔE = 21 kJ/mol
* C=C(Br)/C(F)=C/C.O, barrier 323 kJ/mol, ΔE = 69 kJ/mol  (loss of water)